Loss of formaldehyde: 6 computed examples (electronic energies, gas phase; products apart; closed-shell steps only; from a machine-learned potential)

barrier, reaction energy in eV
C=CC(=C=O)C(C)CO | C=C/C(C=O)=C/C.C=O | 2.38 ± 0.02 | +0.84 ± 0.02
COP(OC)OCC(F)F | C=O.COPOCC(F)F | 3.07 ± 0.03 | +1.87 ± 0.03
COP(OC)OC | C=O.COPOC | 3.08 ± 0.02 | +1.84 ± 0.02
CCO/C(F)=C(\F)COC | C=O.CCO/C(F)=C(/C)F | 3.25 ± 0.09 | +0.26 ± 0.03
COCCOP(OC)OC | C=O.COCCOPOC | 3.65 ± 0.03 | +1.81 ± 0.03
CC(=C=O)C(CCO)C(C)C | C=O.CC(=C=O)C(C)C(C)C | 4.06 ± 0.02 | +0.77 ± 0.02